Computed activation energies (gas phase, electronic energies; relative to separate molecules; closed-shell steps only)

CO[OH:3].N#C/[CH:2]=[CH:1]/C(F)F>>CO[O:3][CH:2](C#N)[CH2:1]C(F)F
broken O3–H4; formed C1–H4, C2–O3
barrier 46.5 ± 0.7 kcal/mol

N#C/C=C/C(F)F.[CH3:1][O:2][OH:3]>>N#C/C=C/C(F)F.[CH2:1]=[O:2].[OH2:3]
broken C1–H4, O2–O3; formed O3–H4
barrier 78.8 ± 2.1 kcal/mol

CO[CH:4]=[CH2:3].FC(F)/[CH:1]=C\C#[N:2]>>CO[C@H:4]1[N:2]=C=C[C@@H:1](C(F)F)[CH2:3]1
formed C1–C3, N2–C4
barrier 34.5 ± 0.8 kcal/mol

CO[CH:4]=[CH2:3].N#C/[CH:1]=C\[CH:2](F)F>>CO[C@H:4]([C@@H:1](C#N)C=[C:2](F)F)[CH3:3]
broken C2–H5; formed C1–C4, H5–C3
barrier 42.4 ± 0.8 kcal/mol

Br/[CH:1]=C\C#[N:2].CO[CH:4]=[CH2:3]>>CO[C@@H:4]1[N:2]=C=C[C@H:1](Br)[CH2:3]1
formed C1–C3, N2–C4
barrier 30.6 ± 0.7 kcal/mol

CO[CH:4]=[CH2:3].N#C/C=[CH:1]\[Br:2]>>CO[CH:4]([Br:2])[CH2:3]/[CH:1]=C\C#N
broken C1–Br2; formed C1–C3, Br2–C4
barrier 35.2 ± 2.1 kcal/mol

CO[CH:4]=[CH2:3].O/[CH:1]=C/C#[N:2]>>CO[C@@H:4]1[C@@H:1](O)C=C=[N:2][CH2:3]1
formed C1–C4, N2–C3
barrier 50.3 ± 0.6 kcal/mol

C(=[CH2:3])[O:4][CH3:5].O/C=C/[C:1]#[N:2]>>O/C=C/[C:1](=[N:2]/[CH3:5])[CH2:3]C=[O:4]
broken O4–C5; formed C1–C3, N2–C5
barrier 76.3 ± 2.1 kcal/mol

COC=[CH2:3].O/[CH:1]=C/C#[N:2]>>CO/C=[CH:3]\[N:2]=C=C[CH2:1]O
broken C3–H4; formed C1–H4, N2–C3
barrier 89.0 ± 0.6 kcal/mol